Calculated start, saddle point and product (gas phase, electronic energies; machine-learned potential, ±0.014 eV)

CC1=CC(=O)OC1C → CC(=O)C(C)C=C=O

16
reactant, positions in Å
C 0.190 1.906 -0.296
C 0.472 0.445 -0.313
C 1.644 -0.189 -0.289
C 1.404 -1.644 -0.335
O 2.185 -2.551 -0.337
O 0.051 -1.840 -0.381
C -0.625 -0.580 -0.363
C -1.573 -0.533 0.817
H -0.368 2.181 0.599
H 1.111 2.482 -0.319
H -0.419 2.189 -1.156
H 2.634 0.230 -0.248
H -1.183 -0.494 -1.300
H -2.122 0.408 0.828
H -2.289 -1.350 0.750
H -1.016 -0.630 1.747

16
transition state, 2.33 eV above the reactant
C 0.221 1.839 0.003
C 0.465 0.379 -0.238
C 1.737 -0.241 -0.340
C 1.624 -1.626 -0.203
O 2.285 -2.616 -0.228
O 0.084 -1.825 0.010
C -0.486 -0.661 0.030
C -1.920 -0.553 0.408
H 0.476 2.075 1.035
H 0.852 2.439 -0.648
H -0.816 2.117 -0.170
H 2.661 0.251 -0.581
H -0.264 0.051 -1.229
H -2.325 0.420 0.146
H -2.500 -1.334 -0.076
H -2.001 -0.686 1.487

16
product, 1.08 eV relative to the reactant
C 0.267 1.508 0.439
C 0.326 0.289 -0.491
C 1.720 -0.243 -0.623
C 2.126 -1.470 -0.346
O 2.637 -2.493 -0.147
O -0.234 -1.902 0.236
C -0.629 -0.784 -0.016
C -2.077 -0.405 0.153
H 0.542 1.221 1.453
H 0.971 2.265 0.101
H -0.727 1.953 0.454
H 2.505 0.410 -0.975
H -0.043 0.605 -1.474
H -2.390 0.325 -0.591
H -2.692 -1.297 0.094
H -2.209 0.046 1.137

Bond lengths, start to saddle to product (Å; atoms in order): C4–O6 1.37, 1.57, 2.47; C7–H13 1.09, 1.46, 2.10; C2–H13 2.14, 1.27, 1.10